Isomers, calculated energies in kJ/mol (electronic energies, gas phase; best shapes found; ±2 kJ/mol)

isomer,energy
C=C1CCPC1=C,0
C=C1PC(C)C1=C,68
C=CC(=C)C(=C)P,87
C=CC1=C(P)CC1,100
C=C(P)C1=CCC1,107
C=CC1(C)PC1=C,110

---

isomer,energy
O=CC1(N[SiH3])CC1,0
CCC(=C=O)N[SiH3],3
CCC1(C=O)N[SiH2]1,23
OC1=C(N[SiH3])CC1,24

---

isomer,energy
C[C@@H]1CCCC[C@@H]1Cl,0
C[C@@H]1CCC[C@@H]1CCl,34
C=CCCCCCCl,109

---

isomer,energy
C/C=C/C[SiH](O)SCCN,0
C[C@@H]1C[Si@@H](CO)SCCN1,127
C[C@@H]1C[Si@H](SCCN)CO1,130
C/C=C/[SiH](CO)SCCN,174